Computed barriers and reaction energies (gas phase, no zero-point energy; products apart; machine-learned potential)

C[C@@]1(N)S[NH:1][CH2:2][C@@H:3]1N=[O:4] → CC(N)(S[N:1]=[CH2:2])/[CH:3]=N\[OH:4] (rearrangement): broken N1–H5, C2–C3; formed O4–H5; barrier 39.6 ± 0.6 kcal/mol   ΔE -1.3 ± 0.6 kcal/mol

C[C@@]1(N)SNC[C@@H:1]1N=[O:2] → CC1(N)SNC/[C:1]1=N/[OH:2] ([1,3] hydrogen shift): broken C1–H3; formed O2–H3; barrier 64.4 ± 0.6 kcal/mol   ΔE -16.2 ± 0.7 kcal/mol

C[C@@]1(N)SNC[C@@H:1]1N=[O:2] → CC1(N)SNC/[C:1]1=N\[OH:2] ([1,3] hydrogen shift): broken C1–H3; formed O2–H3; barrier 67.0 ± 0.7 kcal/mol   ΔE -18.6 ± 0.6 kcal/mol

CO[C@]1([C@@H:1]([OH:2])[Cl:3])C[C@@H]1O → CO[C@]1([CH:1]=[O:2])C[C@@H]1O.[ClH:3] (loss of hydrogen chloride): broken C1–Cl3, O2–H4; formed Cl3–H4; barrier 28.6 ± 0.6 kcal/mol   ΔE 8.5 ± 0.6 kcal/mol

CO[C@]1([C@@H](O)Cl)[CH2:1][C@@H:2]1[OH:3] → CO[C@]([C@@H](O)Cl)([CH3:1])[CH:2]=[O:3] (rearrangement): broken C1–C2, O3–H4; formed C1–H4; barrier 63.5 ± 2.1 kcal/mol   ΔE -19.1 ± 0.6 kcal/mol

C[O:1][C@:2]1([C@@H:3](O)Cl)C[C@@H]1O → C[OH:1].OC1C/[C:2]1=[C:3](/O)Cl (loss of methanol): broken O1–C2, C3–H4; formed O1–H4; barrier 81.5 ± 0.6 kcal/mol   ΔE 28.5 ± 0.6 kcal/mol